Calculated barriers (electronic energies, gas phase; relative to the pair in contact; from a machine-learned potential)

C=C[O-].FC(F)(F)OC1CS1
1. C=COCC([S-])OC(F)(F)F; activation energy 0.37 ± 0.03 eV
2. C=COC(C[S-])OC(F)(F)F; activation energy 0.47 ± 0.03 eV
CS(=O)C1CS1.C[O-]
1. COCC([S-])S(C)=O; activation energy 0.12 ± 0.02 eV
2. COC(C[S-])S(C)=O; activation energy 0.52 ± 0.02 eV
3. CO.[CH2-][S+](O)[C-]1CS1; activation energy 2.03 ± 0.02 eV
C[S-].OCC1CS1
1. CSCC([S-])CO; activation energy 0.13 ± 0.02 eV
2. CSC(CO)C[S-]; activation energy 0.26 ± 0.02 eV
3. C=CCO.CS[S-]; activation energy 0.43 ± 0.03 eV
4. CS.O/C=C\C[S-]; activation energy 0.97 ± 0.02 eV
5. [CH2-]SC(CO)SC; activation energy 1.82 ± 0.02 eV
CSC1CS1.[Cl-]
1. C[S-].ClC1CS1; activation energy 2.31 ± 0.02 eV  (substitution at carbon)
COCC1CS1.[OH-]
1. COCC(O)C[S-]; activation energy 0.32 ± 0.02 eV
2. C=CCOC.O[S-]; activation energy 0.81 ± 0.02 eV
3. C=CCSO.C[O-]; activation energy 1.16 ± 0.02 eV
[Cl-].c1csc(C2CS2)c1
1. [S-]C/C=C1\SC=CC1Cl; activation energy 1.40 ± 0.03 eV
2. C=C(S)c1cccs1.[Cl-]; activation energy 2.21 ± 0.09 eV
CC(=O)CC1CS1.[C-]#N
1. CC(=O)CC([S-])CC#N; activation energy 0.54 ± 0.03 eV
2. CC(=O)CC(C#N)C[S-]; activation energy 0.76 ± 0.03 eV
3. C=CCC(C)=O.N#C[S-]; activation energy 1.12 ± 0.03 eV
C=CCC1CS1.[F-]
1. C=CCC([S-])CF; activation energy 0.27 ± 0.02 eV
2. C=CCC(F)C[S-]; activation energy 0.43 ± 0.02 eV
3. C=CC/C=C\[S-].F; activation energy 1.48 ± 0.02 eV
4. C=CCC(=C)[S-].F; activation energy 1.48 ± 0.02 eV
C[S-].c1cc(C2CS2)ccn1
1. CSCC([S-])c1ccncc1; activation energy 0.27 ± 0.03 eV
2. CSC(C[S-])c1ccncc1; activation energy 0.31 ± 0.03 eV
3. CSSCC=C1C=C[N-]C=C1; activation energy 1.51 ± 0.10 eV
C[Si](C)(C)C1CS1.[C-]#N
1. C[Si](C)(C)C([S-])CC#N; activation energy 0.50 ± 0.03 eV
2. C[Si](C)(C)C(C#N)C[S-]; activation energy 0.52 ± 0.03 eV
FC(F)C1CS1.[C-]#N
1. N#CCC([S-])C(F)F; activation energy 0.41 ± 0.02 eV
2. N#CC(C[S-])C(F)F; activation energy 0.63 ± 0.02 eV
3. C#N.C=C([S-])C(F)F; activation energy 1.53 ± 0.02 eV
4. C=S.N#C[CH-]C(F)F; activation energy 2.27 ± 0.02 eV
[N-]=[N+]=[N-].c1ccc(CC2CS2)cc1
1. [N-]=[N+]=NCC([S-])Cc1ccccc1; activation energy 0.59 ± 0.04 eV
2. C=CCc1ccccc1.[N-]=NN=S; activation energy 1.45 ± 0.04 eV
3. [N-]=[N+]=NC(C[S-])Cc1ccccc1; activation energy 1.97 ± 0.04 eV
4. C1=C[C@@H]2N=N[N-][C@]2(C[C@H]2CS2)C=C1; activation energy 2.00 ± 0.04 eV  ([3+2] cycloaddition)